Computed reactions, easiest found (gas phase, no zero-point energy; products apart; closed-shell steps only)

Reactant: C=C(O)C#N
Product: CC(=O)C#N
Barrier: 63 ± 1 kcal/mol
Reaction energy: -8 ± 1 kcal/mol

Reactant: C=C(O)C#N
Product: C=C=O.[C-]#[NH+]
Barrier: 80 ± 1 kcal/mol
Reaction energy: +32 ± 1 kcal/mol

Reactant: C=C(O)C#N
Product: C#CC#N.O
Barrier: 82 ± 1 kcal/mol
Reaction energy: +29 ± 1 kcal/mol

Reactant: C=C(O)C#N
Product: C#CO.C#N
Barrier: 102 ± 2 kcal/mol
Reaction energy: +51 ± 1 kcal/mol